Loss of formic acid: 6 computed examples (gas phase, no zero-point energy; products apart; closed-shell steps only; ±0.6 kcal/mol)

barrier, reaction energy in kcal/mol
C[C@@H](OC=O)[C@@H]1COOP1 | C/C=C1/COOP1.O=CO | 50.2 | 15.5
C=CC(N=C)OCO | C=C/C=N/C.O=CO | 42.2 | -14.7
C=CC(N=C)OCO | C=N/C=C/C.O=CO | 41.9 | -13.4
C[C@@H](P)[C@H](CO)C(O)O | CC(P)CCO.O=CO | 84.7 | 3.9
CC(=S)C(=N)OCO | CC(S)=C=N.O=CO | 64.8 | 16.7
C[C@@H](OC=O)[C@@H]1COOP1 | C=CC1COOP1.O=CO | 48.5 | 16.4